Easiest reactions found, calculated (gas phase, electronic energies)

{
  "reactant": "O=C=C(F)[C@]12C[C@H](C=C1Cl)C2",
  "reactions_kj_mol": [
    {
      "product": "O=C=C(F)[C@@]12CC=C[C@]1(Cl)C2",
      "barrier": 166,
      "reaction_energy": -77,
      "error": 9,
      "type": "[1,3] shift of a group"
    },
    {
      "product": "O=C1CC2C=C(Cl)C(=C1F)C2",
      "barrier": 199,
      "reaction_energy": -68,
      "error": 3,
      "type": "[1,3] shift of a group"
    }
  ]
}